Lowest calculated barriers found (gas phase, electronic energies; relative to separate molecules; products apart, ions in contact; closed-shell steps only)

CC1=CC(C=O)C(=O)N1
  CC1=[NH+]C([O-])=C(C=O)C1   Ea = 43.1 ± 0.6 kcal/mol; reaction energy 16.6 ± 0.6 kcal/mol
  CC1=CC(C=O)C(O)=N1   Ea = 54.8 ± 0.6 kcal/mol; reaction energy 13.3 ± 0.6 kcal/mol
  C/C(=C/C=C\O)N=C=O   Ea = 56.5 ± 0.6 kcal/mol; reaction energy 13.9 ± 0.6 kcal/mol
  CC1=NC(=O)C(C=O)C1   Ea = 81.1 ± 0.6 kcal/mol; reaction energy 1.6 ± 0.6 kcal/mol

* * *

CCCC1=C(O)OC1F
  CCC/C(=C\F)C(=O)O   Ea = 16.9 ± 0.6 kcal/mol; reaction energy -36.8 ± 0.6 kcal/mol
  CCCC(=C=O)C(O)F   Ea = 56.4 ± 0.7 kcal/mol; reaction energy -17.6 ± 0.6 kcal/mol
  CCC[C@@H]1C(=O)O[C@H]1F   Ea = 62.2 ± 0.6 kcal/mol; reaction energy -32.2 ± 0.6 kcal/mol

* * *

O=C=NN=S.[O-]C12[N+]#S1=C2Br
  N#[S+].O=C=NC1(Br)SN=C1[O-]   Ea = -0.9 ± 1.0 kcal/mol; reaction energy -51.4 ± 0.8 kcal/mol

* * *

Cl[C@@H]1O[C@@H]2CN12
  O=CC/N=C\Cl   Ea = 24.8 ± 0.5 kcal/mol; reaction energy -35.6 ± 0.4 kcal/mol
  C1=NC1.O=CCl   Ea = 49.8 ± 0.4 kcal/mol; reaction energy 4.7 ± 0.4 kcal/mol

* * *

CCC1(ON(C)Cl)C=N1
  CCC(=O)C#N.CNCl   Ea = 27.8 ± 0.7 kcal/mol; reaction energy -54.6 ± 0.6 kcal/mol
  CCC1=NC1Cl.CN=O   Ea = 28.3 ± 0.7 kcal/mol; reaction energy -2.4 ± 0.6 kcal/mol
  C=NOC1(CC)C=N1.Cl   Ea = 34.2 ± 0.7 kcal/mol; reaction energy -12.0 ± 0.6 kcal/mol

* * *

C/C(S)=C(\C)C(O)O
  CC(=S)/C(C)=C\O.O   Ea = 25.4 ± 0.6 kcal/mol; reaction energy 0.8 ± 0.6 kcal/mol
  C/C(S)=C(\C)C=O.O   Ea = 44.1 ± 0.6 kcal/mol; reaction energy 3.6 ± 0.6 kcal/mol
  C.CC(=C=S)C(O)O   Ea = 98.1 ± 0.6 kcal/mol; reaction energy 20.7 ± 0.6 kcal/mol

* * *

CC1(C2CN2)CCCC1
  CC(=N)C1(C)CCCC1   Ea = 63.3 ± 2.1 kcal/mol; reaction energy -19.5 ± 0.6 kcal/mol
  CC1(CC=N)CCCC1   Ea = 63.5 ± 2.1 kcal/mol; reaction energy -15.4 ± 0.6 kcal/mol
  C/N=C/C1(C)CCCC1   Ea = 65.8 ± 0.6 kcal/mol; reaction energy -12.5 ± 0.6 kcal/mol

* * *

C=CCOCF.CS/N=C(\C)Cl
  CSN(C/C=C/OCF)C(C)Cl   Ea = 41.9 ± 0.8 kcal/mol; reaction energy -15.7 ± 0.8 kcal/mol
  C=C(Cl)N(CCCOCF)SC   Ea = 47.3 ± 0.8 kcal/mol; reaction energy -8.8 ± 0.8 kcal/mol

* * *

C[C@@H]1OC[C@H](N)[C@H]1CO
  CC1OCC=C1CO.N   Ea = 66.8 ± 0.6 kcal/mol; reaction energy 14.4 ± 0.6 kcal/mol
  C=C1[C@H](C)OC[C@@H]1N.O   Ea = 73.5 ± 0.6 kcal/mol; reaction energy 11.6 ± 0.6 kcal/mol
  C[C@@H]1OC=C[C@H]1CO.N   Ea = 74.2 ± 0.6 kcal/mol; reaction energy 10.1 ± 0.6 kcal/mol
  C/C=C(\CO)C(N)CO   Ea = 81.6 ± 0.6 kcal/mol; reaction energy 9.8 ± 0.6 kcal/mol
  CC[C@H](CO)[C@@H](N)C=O   Ea = 87.3 ± 2.1 kcal/mol; reaction energy 0.1 ± 0.6 kcal/mol
  C=C(N)[C@@H](CO)[C@H](C)O   Ea = 90.8 ± 0.6 kcal/mol; reaction energy 4.0 ± 0.6 kcal/mol
  C=O.C[C@H]1C[C@@H](N)CO1   Ea = 94.5 ± 0.6 kcal/mol; reaction energy 20.3 ± 0.6 kcal/mol
  CO[C@@H](C)[C@@H](C=N)CO   Ea = 98.7 ± 0.6 kcal/mol; reaction energy 11.9 ± 0.6 kcal/mol
  CC(CCO)OCC=N   Ea = 101.5 ± 0.6 kcal/mol; reaction energy 14.1 ± 0.6 kcal/mol

* * *

C=C=NC(N)(F)OC(C)C
  CC#N.CC(C)OC(=N)F   Ea = 26.2 ± 0.7 kcal/mol; reaction energy -16.1 ± 0.7 kcal/mol
  C=C=NC(=N)OC(C)C.F   Ea = 36.1 ± 0.7 kcal/mol; reaction energy 9.0 ± 0.7 kcal/mol
  C#C/N=C(/N)OC(C)C.F   Ea = 45.3 ± 0.7 kcal/mol; reaction energy 17.7 ± 0.7 kcal/mol
  C=C=NC(=N)F.CC(C)O   Ea = 58.7 ± 0.7 kcal/mol; reaction energy 20.7 ± 0.7 kcal/mol

* * *

C/N=C1/[C@@H](C)C[Si@H]1C
  C=[SiH]CC(C)/C=N/C   Ea = 69.8 ± 2.1 kcal/mol; reaction energy 28.1 ± 0.6 kcal/mol

* * *

CC/C=C(\CS)C(C)CCC
  CCC[C@@H](C)[C@@]1(CCC)CS1   Ea = 50.9 ± 0.8 kcal/mol; reaction energy -3.0 ± 0.8 kcal/mol
  C=C(/C=C\C)C(C)CCC.S   Ea = 56.4 ± 0.8 kcal/mol; reaction energy 18.9 ± 0.8 kcal/mol